Isomers by computed energy, kJ/mol (electronic energies, gas phase; best shapes found; ±1.8 kJ/mol)

CCCCC[SiH2]F < CCC(F)C[SiH2]C < CCC(F)CC[SiH3]
0, 155, 199

C[C@@H]1[C@H]2[C@H]3C[C@@H]1O[C@@]23C < CC=C=CCC(=O)CC < CCC1CC=C=C(C)O1
0, 71, 174